Loss of methane: 6 computed examples (electronic energies, gas phase; products apart; closed-shell steps only; from a machine-learned potential)

(barrier, reaction energy; kJ/mol)
C[C@@]1(CN)C[C@@](C)(S)O1 | C.CC1(CN)CC(=S)O1 | 348 ± 3 | 32 ± 3
C#CC(C)(C)/C(C)=C(/C)S | C.C#CC(C)(C)C(C)=C=S | 398 ± 3 | 67 ± 3
CCC(F)/C(O)=C(/C)S | C.CCC(F)C(O)=C=S | 455 ± 3 | 133 ± 3
C=C=CC(C)(O)CF | C.C=C=CC(=O)CF | 382 ± 2 | 44 ± 2
CNC(CCS)OC | C.CNC(=O)CCS | 381 ± 9 | -91 ± 2
C=C=C(C(=O)Cl)C(C)(N)F | C.C=C=C(C(=N)F)C(=O)Cl | 452 ± 3 | 68 ± 3